Computed barriers and reaction energies (gas phase, no zero-point energy; reactants and products apart)

reactant: N[C:1]([SiH2]Cl)=[O:2].[N+](#[CH:3])[O-:4]
product: N[C:1]1([SiH2]Cl)[O:2][CH:3]=N[O:4]1
bonds: formed C1-O4, O2-C3
reaction energy: -0.89 ± 0.02 eV
barrier: 0.70 ± 0.02 eV

reactant: NC(=O)[SiH2:1]Cl.[N+](#[CH:2])[O-:3]
product: NC(=O)[SiH:1](Cl)[O:3]N=[CH2:2]
bonds: broken Si1-H4; formed Si1-O3, H4-C2
reaction energy: -2.66 ± 0.02 eV
barrier: 0.81 ± 0.03 eV

reactant: NC(=O)[SiH2:1]Cl.[N+](#[CH:2])[O-:3]
product: NC(=O)[SiH:1](Cl)/[CH:2]=N\[OH:3]
bonds: broken Si1-H4; formed Si1-C2, H4-O3
reaction energy: -1.72 ± 0.02 eV
barrier: 1.18 ± 0.03 eV

reactant: NC(=O)[SiH2:1][Cl:2].[N+](#[CH:3])[O-:4]
product: NC(=O)[SiH2:1][O:4]/N=[CH:3]\[Cl:2]
bonds: broken Si1-Cl2; formed Si1-O4, Cl2-C3
reaction energy: -0.97 ± 0.02 eV
barrier: 1.21 ± 0.02 eV

reactant: NC([SiH2]Cl)=[O:1].[O-][N+]#[CH:2]
product: [NH2+]=C([SiH2]Cl)[O:1]/[CH:2]=N\[O-]
bonds: formed O1-C2
reaction energy: 1.82 ± 0.09 eV
barrier: 1.84 ± 0.09 eV

reactant: C#[N+:3][O-:4].NC(=O)[SiH2:1][Cl:2]
product: C#[N:3].NC(=O)[SiH2:1][O:4][Cl:2]
bonds: broken Si1-Cl2, N3-O4; formed Si1-O4, Cl2-O4
reaction energy: -0.23 ± 0.02 eV
barrier: 2.04 ± 0.02 eV


reactant: Cl[SiH3:1].[N+](#[CH:2])[O-:3]
product: Cl[SiH2:1][O:3]N=[CH2:2]
bonds: broken Si1-H4; formed Si1-O3, H4-C2
reaction energy: -2.64 ± 0.02 eV
barrier: 0.76 ± 0.02 eV

reactant: [N+](#[CH:3])[O-:4].[SiH3:1][Cl:2]
product: N(=[CH:3]/[Cl:2])/[O:4][SiH3:1]
bonds: broken Si1-Cl2; formed Si1-O4, Cl2-C3
reaction energy: -0.96 ± 0.02 eV
barrier: 1.20 ± 0.02 eV

reactant: Cl[SiH3:1].[N+](#[CH:2])[O-:3]
product: Cl[SiH2:1]/[CH:2]=N\[OH:3]
bonds: broken Si1-H4; formed Si1-C2, H4-O3
reaction energy: -1.73 ± 0.02 eV
barrier: 1.23 ± 0.02 eV

reactant: C#[N+:2][O-:3].Cl[SiH3:1]
product: C#[N:2].Cl[SiH2:1][OH:3]
bonds: broken Si1-H4, N2-O3; formed Si1-O3, H4-O3
reaction energy: -3.98 ± 0.02 eV
barrier: 1.74 ± 0.02 eV

reactant: C#[N+:3][O-:4].[SiH3:1][Cl:2]
product: C#[N:3].[SiH3:1][O:4][Cl:2]
bonds: broken Si1-Cl2, N3-O4; formed Si1-O4, Cl2-O4
reaction energy: -0.23 ± 0.02 eV
barrier: 2.13 ± 0.02 eV


reactant: C[S:2]([SiH2:1]Cl)=[O:3].[N+](#[CH:4])[O-:5]
product: C[S:2][O:3]/[CH:4]=N\[O:5][SiH2:1]Cl
bonds: broken Si1-S2; formed Si1-O5, O3-C4
reaction energy: -2.40 ± 0.02 eV
barrier: 0.42 ± 0.02 eV

reactant: CS(=O)[SiH2:1][Cl:2].[N+](#[CH:3])[O-:4]
product: CS(=O)[SiH2:1][O:4]/N=[CH:3]\[Cl:2]
bonds: broken Si1-Cl2; formed Si1-O4, Cl2-C3
reaction energy: -0.97 ± 0.02 eV
barrier: 0.91 ± 0.03 eV


reactant: Cl[SiH2][C:1]#[N:2].[N+](#[CH:3])[O-:4]
product: Cl[SiH2][c:1]1[n:2][cH:3]n[o:4]1
bonds: formed C1-O4, N2-C3
reaction energy: -1.99 ± 0.02 eV
barrier: 0.54 ± 0.02 eV

reactant: N#C[SiH2:1]Cl.[N+](#[CH:2])[O-:3]
product: N#C[SiH:1](Cl)[O:3]N=[CH2:2]
bonds: broken Si1-H4; formed Si1-O3, H4-C2
reaction energy: -2.65 ± 0.02 eV
barrier: 0.74 ± 0.02 eV

reactant: N#C[SiH2:1][Cl:2].[N+](#[CH:3])[O-:4]
product: N#C[SiH2:1][O:4]/N=[CH:3]\[Cl:2]
bonds: broken Si1-Cl2; formed Si1-O4, Cl2-C3
reaction energy: -1.03 ± 0.02 eV
barrier: 0.94 ± 0.02 eV

reactant: N#C[SiH2:1]Cl.[N+](#[CH:2])[O-:3]
product: N#C[SiH:1](Cl)/[CH:2]=N\[OH:3]
bonds: broken Si1-H4; formed Si1-C2, H4-O3
reaction energy: -1.73 ± 0.02 eV
barrier: 1.20 ± 0.02 eV

reactant: C#[N+:2][O-:3].N#C[SiH2:1]Cl
product: C#[N:2].N#C[SiH:1](Cl)[OH:3]
bonds: broken Si1-H4, N2-O3; formed Si1-O3, H4-O3
reaction energy: -4.06 ± 0.02 eV
barrier: 1.60 ± 0.02 eV


reactant: Cl[SiH2:1][SH:2].[N+](#[CH:3])[O-:4]
product: Cl[SiH2:1][O:4]/N=[CH:3]\[SH:2]
bonds: broken Si1-S2; formed Si1-O4, S2-C3
reaction energy: -1.74 ± 0.02 eV
barrier: 0.60 ± 0.02 eV

reactant: S[SiH2:1][Cl:2].[N+](#[CH:3])[O-:4]
product: S[SiH2:1][O:4]/N=[CH:3]\[Cl:2]
bonds: broken Si1-Cl2; formed Si1-O4, Cl2-C3
reaction energy: -1.02 ± 0.02 eV
barrier: 1.08 ± 0.02 eV

reactant: S[SiH2:1]Cl.[N+](#[CH:2])[O-:3]
product: S[SiH:1](Cl)/[CH:2]=N\[OH:3]
bonds: broken Si1-H4; formed Si1-C2, H4-O3
reaction energy: -1.74 ± 0.02 eV
barrier: 1.19 ± 0.02 eV

reactant: C#[N+:3][O-:4].Cl[SiH2:1][SH:2]
product: C#[N:3].Cl[SiH2:1][O:4][SH:2]
bonds: broken Si1-S2, N3-O4; formed Si1-O4, S2-O4
reaction energy: -1.88 ± 0.02 eV
barrier: 1.69 ± 0.02 eV


reactant: Fc1cc[c:1]([SiH2]Cl)[cH:2]c1.[N+](#[CH:3])[O-:4]
product: FC1=C[C@H:2]2[C@@:1]([SiH2]Cl)(C=C1)[O:4]N=[CH:3]2
bonds: formed C1-O4, C2-C3
reaction energy: -0.37 ± 0.04 eV
barrier: 0.78 ± 0.04 eV

reactant: Fc1ccc([SiH2]Cl)[cH:1][cH:2]1.[N+](#[CH:3])[O-:4]
product: FC1=CC=C([SiH2]Cl)[C@@H:1]2[C@H:2]1[CH:3]=N[O:4]2
bonds: formed C1-O4, C2-C3
reaction energy: -0.58 ± 0.04 eV
barrier: 0.89 ± 0.04 eV

reactant: Fc1cc[c:2]([SiH2:1]Cl)cc1.[N+](#[CH:3])[O-:4]
product: Fc1cc[c:2](/[CH:3]=N\[O:4][SiH2:1]Cl)cc1
bonds: broken Si1-C2; formed Si1-O4, C2-C3
reaction energy: -2.45 ± 0.04 eV
barrier: 0.91 ± 0.04 eV

reactant: Fc1ccc([SiH2:1][Cl:2])cc1.[N+](#[CH:3])[O-:4]
product: Fc1ccc([SiH2:1][O:4]/N=[CH:3]\[Cl:2])cc1
bonds: broken Si1-Cl2; formed Si1-O4, Cl2-C3
reaction energy: -0.98 ± 0.04 eV
barrier: 1.15 ± 0.04 eV

reactant: Fc1c[cH:1]c([SiH2]Cl)c[cH:2]1.[O-][N+]#[CH:3]
product: [O-][N+]#[C:3][CH:2]1C=C([SiH2]Cl)[CH2:1]C=C1F
bonds: broken C3-H4; formed C1-H4, C2-C3
reaction energy: 0.41 ± 0.04 eV
barrier: 2.15 ± 0.04 eV


reactant: NC(=O)[SiH2:1]Cl.c1c[cH:3]o[cH:2]1
product: NC(=O)[Si@@H:1](Cl)[C@@H:3]1C=C[CH2:2]O1
bonds: broken Si1-H4; formed Si1-C3, H4-C2
reaction energy: -0.37 ± 0.03 eV
barrier: 1.41 ± 0.03 eV

reactant: Cl[SiH2]C([NH2:1])=[O:2].c1c[cH:3][cH:4]o1
product: Cl[SiH2]C(=[NH:1])[O:2][CH:3]1C=CO[CH2:4]1
bonds: broken N1-H5; formed O2-C3, H5-C4
reaction energy: 0.51 ± 0.03 eV
barrier: 2.29 ± 0.03 eV

reactant: O=C([SiH2]Cl)[NH2:1].c1c[cH:3]o[cH:2]1
product: O=C([SiH2]Cl)[NH:1][CH:3]1C=C[CH2:2]O1
bonds: broken N1-H4; formed N1-C3, H4-C2
reaction energy: -0.06 ± 0.03 eV
barrier: 2.51 ± 0.03 eV


reactant: Cl[SiH2][CH:1]=[CH2:2].c1c[cH:4]o[cH:3]1
product: Cl[SiH2][C@H:1]1[CH2:2][C@H:3]2C=C[C@@H:4]1O2
bonds: formed C1-C4, C2-C3
reaction energy: -0.52 ± 0.03 eV
barrier: 0.84 ± 0.03 eV

reactant: C=C[SiH2:1]Cl.c1c[cH:3]o[cH:2]1
product: C=C[Si@H:1](Cl)[C@@H:3]1C=C[CH2:2]O1
bonds: broken Si1-H4; formed Si1-C3, H4-C2
reaction energy: -0.37 ± 0.03 eV
barrier: 1.61 ± 0.03 eV

reactant: Cl[SiH2:1]C=[CH2:2].c1c[cH:3][cH:4]o1
product: Cl/[SiH:1]=C\[CH2:2][CH:4]1OC=C[CH2:3]1
bonds: broken Si1-H5; formed C2-C4, H5-C3
reaction energy: 0.57 ± 0.03 eV
barrier: 2.09 ± 0.03 eV

reactant: Cl[SiH2:1]C=[CH2:2].c1c[cH:3][cH:4]o1
product: Cl/[SiH:1]=C/[CH2:2][CH:3]1C=CO[CH2:4]1
bonds: broken Si1-H5; formed C2-C3, H5-C4
reaction energy: 0.69 ± 0.03 eV
barrier: 2.21 ± 0.03 eV